Computed activation energies (gas phase, no zero-point energy; relative to separate molecules; closed-shell steps only; from a machine-learned potential, ±0.8 kcal/mol)

**C=C1OC(C)=C(CCl)C1O**

| product | barrier (kcal/mol) |
|---|---|
| CC1=C(CCl)[C@H]2O[C@@]2(C)O1 | 57.4 |
| C=C/C(O)=C(/CCl)C(C)=O | 79.7 |
| C=C1O[C@]2(C)[C@@H](O)[C@]12CCl | 83.2 |

**C1CC2(CC2)O1.NC1CP1O**

| product | barrier (kcal/mol) |
|---|---|
| NC1CCCC2(CC2)OP1O | 70.1 |

**C#CC=C=C=C.C=C(C)P1OS1**

| product | barrier (kcal/mol) |
|---|---|
| C#C[C@H]1C#CC[C@](C)(P2OS2)C1 | 27.0 |
| C=C=C=C=C=CCC(C)P1OS1 | 29.5 |
| C#CC#CC(=C)C(C)(C)P1OS1 | 29.5 |